Calculated relative energies of isomers, kcal/mol (electronic energies, gas phase; best shapes found)

C[C@H]1CNN[C@H]1NO  0.0
C[C@H]1CNN[C@@H]1NO  0.2 ± 0.6
CC(/C=N/O)CNN  2.9 ± 0.6
CC(/C=[NH+]/[O-])CNN  13.3 ± 0.6

O=C(O)C(O)C(=O)O  0.0
O=C(O)C(O)=C(O)O  9.6 ± 0.3
O=C(O)C1OC1(O)O  27.8 ± 0.3

C=NC(C)(CC=O)OC  0.0
C=COC/N=C(/C)OC  7.4 ± 0.6
C=NC(C)(/C=C/O)OC  9.3 ± 0.6

C=C(O)C(=C=O)NC=O  0.0
O=C=C1NCOCC1=O  11.0 ± 0.6
O=C1OC2=C1NCOC2  27.1 ± 0.6
O=C=C1N2COCC12O  40.9 ± 0.6
O=C=CNCOC=C=O  42.4 ± 0.6

CN/C=C(/CO)C(=S)Cl  0.0
CN/C=C(\CO)C(=S)Cl  1.0 ± 0.6
CNCC1(C(=S)Cl)CO1  28.9 ± 0.6
CN1C[C@]2(CO2)[C@@]1(S)Cl  34.7 ± 0.6
CNCC(=C=S)OCCl  35.4 ± 0.6
C=[O+]/C(CNC)=C(\[S-])Cl  57.9 ± 0.6

CC/N=C/C[SiH](Cl)CC  0.0
CC/N=C/[SiH](CC)CCl  39.0 ± 0.6
CCN1C[Si]1(CC)CCl  43.0 ± 0.6

CC(=P)C1=C(C)COC1  0.0
C=C(P)C1=C(C)COC1  3.3 ± 0.6
C=C1COC/C1=C(/C)P  6.2 ± 0.6
C=C(C)C(C=O)C(=C)P  7.5 ± 0.6

C=C1CC[C@@](C)(CO)[C@H]1N=N  0.0
CC[C@@]1(C)COC=C[C@@H]1N=N  1.4 ± 0.8
C=C1OC[C@](C)(CC)[C@H]1N=N  2.0 ± 0.8
C#C/C(=N/N)C(C)(CC)CO  26.2 ± 0.8
C#C[C@H](N=N)[C@@](C)(CC)CO  30.3 ± 0.8

Cc1cc(C)on1  0.0
CC(=O)/C=C1/CN1  21.4 ± 0.5
C=C=C/C(C)=N\O  44.9 ± 0.5
CC1=C=C(C)ON1  60.9 ± 0.5
C=C=CC(C)N=O  66.4 ± 0.5
C=C1C=C(C)[N-][OH+]1  72.5 ± 0.5

COCC(C(=O)O)C(=O)O  0.0
COCC(C(=O)O)=C(O)O  3.6 ± 0.4
O=C(O)C1COCC1(O)O  4.0 ± 0.4
COCC1C(=O)OC1(O)O  18.3 ± 0.4